Substitution at carbon, calculated barrier and reaction energy (gas phase, electronic energies; relative to the pair in contact; products in contact; closed-shell steps only)

(barrier, reaction energy; kcal/mol)
CCC#N.[Br-] | CBr.[CH2-]C#N | 92.3 ± 2.0 | +62.2 ± 0.4
C[O-].N#CCc1ccccc1 | COCc1ccccc1.[C-]#N | 37.1 ± 0.8 | -2.2 ± 0.8
N#CCN.[Cl-] | NCCl.[C-]#N | 43.6 ± 0.4 | +37.6 ± 0.4
C#N.C=[O+]C | C#[N+]C.C=O | 53.1 ± 0.4 | -8.0 ± 0.4
N#CC1CC1.O=P([O-])(O)O | O=P(O)(O)OC1CC1.[C-]#N | 75.8 ± 0.7 | +48.9 ± 0.7
C=[O+]C.COC(=O)C#N | C=O.C[O+](C)C(=O)C#N | 37.8 ± 0.6 | +30.1 ± 0.7
C=C(C)C#N.[Br-] | C=[C-]C#N.CBr | 102.0 ± 0.4 | +66.9 ± 0.4
N#Cc1ccc(N)cc1.[Br-] | Nc1ccc(Br)cc1.[C-]#N | 90.8 ± 0.7 | +46.9 ± 0.7
N#CCC(=O)O.[Cl-] | C=C([O-])O.N#CCl | 71.7 ± 0.5 | +58.8 ± 0.5
N#CC(F)(F)F.[Cl-] | FC(F)(F)Cl.[C-]#N | 60.6 ± 0.5 | +22.3 ± 0.5